Calculated reactions (gas phase, electronic energies; products apart; machine-learned potential, ±0.8 kcal/mol)

COC(=O)/[N:2]=C/C=[CH2:1]>>COC(=O)[N:2]1C=C[CH2:1]1
formed C1–N2
ΔE = 14 kcal/mol, Ea = 47 kcal/mol

C=C/[CH:1]=N/[C:2](=O)[O:3][CH3:4]>>C=C[CH2:1]N=[C:2]=O.[O:3]=[CH2:4]
broken C2–O3, C4–H5; formed C1–H5
ΔE = 20 kcal/mol, Ea = 56 kcal/mol

C=C/[CH:1]=[N:2]/[C:3](OC)=[O:4]>>C=C[C:1]#[N:2].CO[C:3][OH:4]
broken C1–H5, N2–C3; formed O4–H5
ΔE = 54 kcal/mol, Ea = 93 kcal/mol

C[C:2]#C/C=C\C=[NH:1]>>C[C:2]1=C=CC=C[NH:1]1
formed N1–C2
ΔE = 2 kcal/mol, Ea = 28 kcal/mol

C(/C=C\C=[N:1]\c1ccncc1)=[CH2:2]>>C1=C[N:1](c2ccncc2)[CH2:2]C=C1
formed N1–C2
ΔE = -13 kcal/mol, Ea = 22 kcal/mol

CO[CH2:2]/C=C\C=[N:1]\C(F)(F)F>>CO/[CH:2]=C/C=C\[NH:1]C(F)(F)F
broken C2–H3; formed N1–H3
ΔE = -5 kcal/mol, Ea = 30 kcal/mol

FC(F)(F)/N=C/[CH:1]=C\[CH2:2][O:3][CH3:4]>>FC(F)(F)/N=C/[CH2:1]C=[CH2:2].[O:3]=[CH2:4]
broken C2–O3, C4–H5; formed C1–H5
ΔE = 11 kcal/mol, Ea = 52 kcal/mol

CO[CH2:3]/[CH:1]=C\C=[N:2]\C(F)(F)F>>CO[CH:3]1[CH2:1]C=C[N:2]1C(F)(F)F
broken C3–H4; formed C1–H4, N2–C3
ΔE = -14 kcal/mol, Ea = 52 kcal/mol

COC/C=C\[CH:1]=N\[C:2](F)(F)[F:3]>>COC/C=C\[CH:1](N=[C:2](F)F)[F:3]
broken C2–F3; formed C1–F3
ΔE = 15 kcal/mol, Ea = 64 kcal/mol

COC/C=[CH:1]\C=[N:2]\C(F)(F)F>>COCC=[C:1]=C[NH:2]C(F)(F)F
broken C1–H3; formed N2–H3
ΔE = 17 kcal/mol, Ea = 75 kcal/mol